Isomers, calculated energies in kcal/mol (gas phase, electronic energies; best shapes found; machine-learned potential, ±0.5 kcal/mol)

CC(=O)N/N=C\N  0.0
CC(=O)N/C=N\N  5.3
CC1(O)NC=NN1  7.8
C/C(O)=[NH+]/[N-]C=N  20.5

CO[C@@H](C)C[C@@H](C)C(C)=S  0.0
CO[C@@H](C)C[C@H](C)C(C)=S  1.6
COC(C)C/C(C)=C(/C)S  2.7

NC(Cl)/C=C(/F)CBr  0.0
N=CC(F)(CCl)CBr  0.3
NC(CCl)/C(F)=C/Br  4.7
N[C@@H]1[C@@H](Cl)[C@@]1(F)CBr  14.1

CC/C(=N/C)NCF  0.0
C=C(NCF)N(C)C  13.9
C/C(=N/CF)N(C)C  14.2
C=C([N-]CF)[NH+](C)C  47.0

CP(CO)C(=O)S  0.0
C=P(C)(O)C(O)=S  0.9
CP(CO)C(O)=S  3.3
CP1COC1(O)S  19.6

C=C/C=C\CC(=O)OC  0.0
C=CC/C=C/C(=O)OC  1.1
COC(=O)/C=C/C1CC1  6.2
CCC=C=CC(=O)OC  11.2
COC1=CC(C2CC2)O1  46.6
CO/C(O)=C/[C@H]1[C@H]2C[C@@H]12  51.2